Isomers by computed energy, kcal/mol (gas phase, electronic energies; best shapes found; from a machine-learned potential)

N=C[C@H]1CCO[C@@H]1N < N=CC(CN)CC=O < N=CC1CCONC1 < C=NOCC/C=C\N < C=CC(C=N)CNO < N[C@H]1[C@H]2CCON1C2
0.0, 4.3 ± 0.6, 36.0 ± 0.6, 46.0 ± 0.6, 47.5 ± 0.6, 52.0 ± 0.6

C=C(C)POC=O < CC(=O)PCC=O < CC1(OC=O)CP1 < C=[PH]=C(C)OC=O
0.0, 9.0 ± 0.5, 13.3 ± 0.5, 57.8 ± 0.5

CNC1=CCOC1(C)F < C/N=C1/CCOC1(C)F < C/N=C(/CCF)C(C)=O < C=C(F)/C(CCO)=N\C
0.0, 2.0 ± 0.6, 9.1 ± 0.6, 20.2 ± 0.6

C/C=C1\CC(C)\C1=N/O < C=CCC(=C=NO)CC < C=CCN(O)C#CCC
0.0, 16.3 ± 0.6, 37.4 ± 0.6

C[C@H]1CCN[C@@H](C)O1 < C[C@@H]1N[C@@H](C)[C@H](C)O1 < C=C[C@H](C)O[C@H](C)N
0.0, 1.9 ± 0.6, 17.6 ± 0.6

C/C=C(\CCC)OC < C=CC(C)(CC)OC < CCC1(OC)CCC1
0.0, 4.4 ± 0.3, 5.9 ± 0.3

C=C=C(SC)/C(=C/P)CC < CC/C(C#CCSC)=C\P < CCC(C#CCSC)C=P
0.0, 1.5 ± 0.7, 5.1 ± 0.7

CC1=C(O/N=C/Br)CCO1 < C=C1OCC[C@]12ON[C@@H]2Br < C=C1OCCC12[OH+]N[C-]2Br
0.0, 7.6 ± 0.7, 92.5 ± 0.7

C[C@@H](C(=O)[C@H](C)O)[C@@H](Br)C#N < C/C(O)=C1\OC(=N)[C@H](Br)[C@H]1C < C[C@@H]1O[C@@]1(O)[C@H](C)[C@@H](Br)C#N < C[C@H]1[C@](O)([C@H](C)O)[C@@]1(Br)C#N < C[C@H](O)C(=O)[C@H](C)C=C=NBr
0.0, 4.3 ± 0.8, 15.9 ± 0.8, 20.4 ± 0.8, 40.8 ± 0.8

NO[C@H]1COC(=O)[C@@H]1C=O < NOC(=O)OC/C=C\C=O < NOC1C=COC(=O)OC1
0.0, 7.2 ± 0.7, 15.0 ± 0.7